Isomers by computed energy, kcal/mol (gas phase, electronic energies; best shapes found; machine-learned potential)

C#C/N=C(/F)C=C < FC1=CCC=C=N1 < FC1=N[C]C=CC1 < FC1=N[C]CC=C1 < FC1=NC#CCC1
0.0, 12.6 ± 0.5, 18.2 ± 0.5, 22.0 ± 2.1, 28.9 ± 0.5